Calculated relative energies of isomers, kcal/mol (electronic energies, gas phase; best shapes found; machine-learned potential)

C[C@@H](C=O)[C@@](F)(Br)CCN < C=C(CO)C(F)(Br)CCN < C[C@@]1([C@@](F)(Br)CCN)CO1
0.0, 12.7 ± 0.7, 19.7 ± 0.7

COCCOC(C)=S < COCC(O)C(C)=S < COC[C@@H]1O[C@@]1(C)S
0.0, 2.2 ± 0.6, 19.3 ± 0.6

CCC(N)N(N)C(N)=O < C[C@@H](C(N)=O)[C@H](N)NN < C[C@@H]1[C@H](N)N(N)[C@]1(N)O
0.0, 6.6 ± 0.6, 23.8 ± 0.6

CC1(Cl)COCC1=S < C=C(Cl)COCC=S < C[C@@]1(Cl)C=[O+]C[C@@H]1[S-]
0.0, 24.7 ± 0.6, 47.2 ± 2.1

C=C(C)C(=O)NCCC < CCCNC(O)=C1CC1 < C=C1CC1(O)NCCC
0.0, 43.6 ± 0.6, 51.9 ± 0.6

CC1COC=N1 < C=CCNC=O < C1=NCCCO1 < C=CCOC=N
0.0, 0.6 ± 0.4, 2.3 ± 0.4, 16.6 ± 0.4